Loss of methane: 12 computed examples (gas phase, electronic energies; products apart; closed-shell steps only; machine-learned potential)

(reaction energy, barrier; kcal/mol)
- CN(O)[C@@](C)(O)[C@@](C)(N)[SiH3] → C.CN(O)C(=O)C(C)(N)[SiH3]: -0.6 ± 0.7, 80.5 ± 0.8
- CNC(=O)C(Br)OC → C.CNC(=O)C(=O)Br: -3.3 ± 0.6, 87.0 ± 2.1
- CS[C@@]1([C@@H](C)F)[C@@H](C)[C@]1(C)N → C.CS[C@]1([C@@H](C)F)C(=N)[C@@H]1C: 27.9 ± 0.8, 96.7 ± 2.1
- C=C1CS[C@@H](N)[C@](C)(O)C1=C → C.C=C1CSC(N)C(=O)C1=C: 12.4 ± 0.8, 91.3 ± 0.8
- CON([C@@H](C)S)[C@@H](C)[C@@H](C)O → C.CON(C=S)[C@@H](C)[C@@H](C)O: 6.6 ± 0.8, 76.7 ± 0.8
- CC1OC1[BH2-][N+](C)(S)C=O → C.C[C@@H]1O[C@H]1BN(S)C=O: -25.6 ± 0.7, 70.7 ± 0.7
- CC1(O)C=C(Br)NC1 → C.OC1=CC(Br)=NC1: 8.8 ± 0.6, 75.2 ± 0.6
- CCC(C)(N)C(=C=O)C=N → C.CCC(=N)C(=C=O)C=N: 11.8 ± 0.7, 97.3 ± 0.7
- CC/C(N)=N/C(C)CSC → C.CCC(=N)/N=C\CSC: 22.6 ± 0.7, 69.9 ± 0.7
- CC(O)(CO)N[SiH3] → C.O=C(CO)N[SiH3]: -4.7 ± 0.5, 79.7 ± 0.5
- CC(=N)C(C)N(C)O → C.CC(=N)C(C)N=O: 18.8 ± 0.6, 109.1 ± 0.6
- CCC(=C=C(C)O)CS → C.CCC(=C=C=O)CS: 12.9 ± 0.6, 93.0 ± 0.7